Calculated reaction energies (electronic energies, gas phase; reactants and products apart; closed-shell steps only; ±0.7 kcal/mol)

C/N=C/C(/N=[CH:2]\[SiH3])=[S:1]>>C/N=C/C1=N[CH:2]([SiH3])[S:1]1
formed S1-C2
ΔE = -4.8 kcal/mol

C/N=C/C(/N=[CH:2]\[SiH3:3])=[S:1]>>C/N=C/C1=N[CH2:2][SiH2:3][S:1]1
broken Si3-H4; formed S1-Si3, C2-H4
ΔE = -37.3 kcal/mol

C/N=C/C(/N=C\[SiH3:2])=[S:1]>>C/N=C/C(=N/C=[SiH2:2])[SH:1]
broken Si2-H3; formed S1-H3
ΔE = 11.5 kcal/mol

C/[N:1]=C/C(/N=C\[SiH3:3])=[S:2]>>C[N:1]1C=C([SH:2])N=C[SiH2:3]1
broken Si3-H4; formed N1-Si3, S2-H4
ΔE = -30.6 kcal/mol

C#CC1=C(CC)[CH2:1][NH:2]1>>C#CC(C(CC)=[CH2:1])=[NH:2]
broken C1-N2
ΔE = -18.4 kcal/mol

C(C1=[C:2](C[CH3:3])CN1)#[CH:1]>>C(=C1NC[C:2]12C[CH2:3]2)=[CH2:1]
broken C3-H4; formed C1-H4, C2-C3
ΔE = 7.5 kcal/mol

CCC1=[C:2](C#[CH:1])[NH:3]C1>>CCC1=[C:2]=C=[CH:1][NH:3]C1
broken C2-N3; formed C1-N3
ΔE = 25.1 kcal/mol

C1PC1=[C:2]=[O:1].N=C(N)C([NH2:3])=[O:4]>>N=C(N)C(=[NH:3])[O:4]/[C:2](=C1\CP1)[OH:1]
broken N3-H5; formed O1-H5, C2-O4
ΔE = 8.7 kcal/mol

N=C(N)C([NH2:3])=[O:4].O=[C:1]=[C:2]1CP1>>N=C(N)C(=[NH:3])[O:4][C:1](=O)[CH:2]1CP1
broken N3-H5; formed C1-O4, C2-H5
ΔE = -20.4 kcal/mol

NC(=O)[C:4](N)=[NH:3].O=[C:1]=C1C[PH:2]1>>NC(=O)[C:4](N)([C:1](=O)C1=[P:2]C1)[NH2:3]
broken P2-H5; formed C1-C4, H5-N3
ΔE = -7.3 kcal/mol

NC(=O)[C:3](N)=[NH:2].O=C=C1C[PH:1]1>>NC(=O)[C:3](N)([P:1]1CC1=C=O)[NH2:2]
broken P1-H4; formed P1-C3, H4-N2
ΔE = -12.0 kcal/mol

N=C(N)[C:3](N)=[O:4].O=[C:1]=C1C[PH:2]1>>N=C(N)[C:3](N)([C:1](=O)C1=[P:2]C1)[OH:4]
broken P2-H5; formed C1-C3, H5-O4
ΔE = 1.2 kcal/mol

NC(C(N)=[O:4])=[NH:3].O=[C:1]=[C:2]1CP1>>NC1=C(N)[O:4][C:1](=O)[C:2]2(CP2)[NH:3]1
formed C1-O4, C2-N3
ΔE = -14.1 kcal/mol

CCC(=O)OC[CH:1]1N[N:2]1C>>CCC(=O)OC/[CH:1]=[NH+]/[N-:2]C
broken C1-N2
ΔE = 7.0 kcal/mol

CC[C:1](OCC1N(C)[NH:3]1)=[O:2]>>CC[C@:1]1([OH:2])OC[C@@H]2N(C)[N:3]21
broken N3-H4; formed C1-N3, O2-H4
ΔE = 4.8 kcal/mol

CCC(=O)OCC1[NH:1][N:2]1[CH3:3]>>CCC(=O)OCC([NH2:1])[N:2]=[CH2:3]
broken N1-N2, C3-H4; formed N1-H4
ΔE = -29.2 kcal/mol

CCC(=[O:1])[O:2][CH2:3][CH:4]1NN1C>>CCC([OH:1])=[O:2].CN1N[C:4]1=[CH2:3]
broken O2-C3, C4-H5; formed O1-H5
ΔE = 22.8 kcal/mol

CN1NC1COC([CH2:1]C)=[O:2]>>CN1NC1CO/C(=[CH:1]\C)[OH:2]
broken C1-H3; formed O2-H3
ΔE = 29.6 kcal/mol

CC[C:1](=O)[O:2]CC1N(C)[NH:3]1>>CC[C:1](=O)[N:3]1C(C[OH:2])N1C
broken C1-O2, N3-H4; formed C1-N3, O2-H4
ΔE = 8.0 kcal/mol